Loss of hydrogen cyanide, calculated (gas phase, electronic energies; products apart; closed-shell steps only; machine-learned potential, ±0.6 kcal/mol)

(barrier, reaction energy; kcal/mol)
C=NOC#CC1CCO1 | C#N.O=C=CC1CCO1 | 8.6 | -62.2
C=C=CC(C)(CC)N=C | C#N.C=C/C=C(\C)CC | 40.6 | -12.8
C=NCC(=C)/C=C(/O)Br | C#N.C=C(C)/C=C(/O)Br | 44.1 | -1.1
C=NC(O)(S)C=C=O | C#N.O=C/C=C(\O)S | 48.8 | -11.7
C=NC(C)(S)N=C=S | C#N.C/C(S)=N/C=S | 49.7 | 13.3
C=NC1C=C1/N=C/CC | C#N.CC/C=N/C1C=C1 | 51.4 | 5.2
C=NOCBr | C#N.OCBr | 55.2 | -25.7